Lowest calculated barriers found (gas phase, electronic energies; reactants and products apart; machine-learned potential, ±2 kJ/mol)

reaction, reaction energy, barrier (kJ/mol)
C=C=C(N)C(C)(CC)PC >> C=C[C@@]1(N)P(C)[C@]1(C)CC  -54  122
C=C=C(N)C(C)(CC)PC >> C=CC(=N)C(C)(CC)PC  -75  216
C=C=C(N)C(C)(CC)PC >> CCC(C)(PC)C1=C(C)N1  127  279
C=C(NS)C(Br)=C=S >> C=C1N[SH+]C([S-])=C1Br  32  43
C=C(NS)C(Br)=C=S >> S=C1CC(NS)=C1Br  -43  84
C=C(NS)C(Br)=C=S >> C/C(N[S-])=C(/Br)C#[S+]  -32  201
C=C(NS)C(Br)=C=S >> C/C(=N/S)C(Br)=C=S  -28  238
CC=C=CNN.O=C=C(S)C=O >> C/C=C/C(NN)SC(=C=O)C=O  -170  41
NCS/C=C(\N)S >> NCS/C=C(\[NH3+])[S-]  62  146
NCS/C=C(\N)S >> C=N.NC(S)C=S  125  196